[1,5] hydrogen shift, calculated reaction energy (electronic energies, gas phase; closed-shell steps only; machine-learned potential, ±0.7 kcal/mol)

reaction energy in kcal/mol
- N=COC1(S)CC1=O → [NH2+]=COC1([S-])CC1=O: +14.0
- CCC1=C([SiH3])C(F)=C(C)PC1 → CCC1=CPC(C)C(F)=C1[SiH3]: +0.8
- O=S1(=O)CCC=C1[SiH3] → O=S1(O)=C([SiH3])C=CC1: +38.8
- NC(=O)C1=CCCS1(=O)=O → NC(=O)C1=S(=O)(O)CC=C1: +38.8
- CSC1=CCCS1(=O)=O → CSC1=S(=O)(O)CC=C1: +41.5
- O=S1(=O)CCC=C1Br → O=S1(O)=C(Br)C=CC1: +44.4
- O=S1(=O)CCC=C1CO → O=S1(O)=C(CO)C=CC1: +44.3
- CC(C)C1=CCCS1(=O)=O → CC(C)C1=S(=O)(O)CC=C1: +46.6
- O=S1(=O)CCC=C1CF → O=S1(O)=C(CF)C=CC1: +40.6
- CC(=O)NC1=CCCS1(=O)=O → CC(=O)NC1=S(=O)(O)CC=C1: +40.8
- C/C=C(\CF)C(=O)Br → C=C/C(CF)=C(\O)Br: +18.0
- CN(C)C(=O)Cc1ccco1 → CN(C)C(=O)/C=C1\C=CCO1: +9.9
- O=C=C=C1OCCC1F → OC#CC1=C(F)CCO1: +29.5
- CN(Cc1ccco1)C(=O)CO → CN(/C=C1/C=CCO1)C(=O)CO: +13.3
- N#CC1=NC[C@H]2C[C@@H](Br)[C@@H]12 → N=C=C1N=C[C@H]2C[C@@H](Br)[C@@H]12: +24.0